Calculated reactions (electronic energies, gas phase; relative to separate molecules; closed-shell steps only)

Reactions of C=CN1CN=C(C)C1

| product | barrier (kJ/mol) |
|---|---|
| C=NC1(C)CC=NC1 | 251 ± 2 |
| C=C/N=C/C(C)N=C | 267 ± 2 |
| C=CN1CNC(=C)C1 | 315 ± 2 |
| CC12CCN(C=N1)C2 | 318 ± 2 |


Reactions of COC(/N=N/S)=C(/C)NO

| product | barrier (kJ/mol) |
|---|---|
| C=C(NO)/C(=N\NS)OC | 120 ± 3 |
| CO/C(NN=S)=C(/C)NO | 140 ± 3 |


Reactions of C=CC(=C)C.O/C=C\C1CC1

| product | barrier (kJ/mol) |
|---|---|
| CC1=CC[C@@H](O)[C@@H](C2CC2)C1 | 129 ± 2 |


Reactions of CP(C)/C=C/O.O=CO

| product | barrier (kJ/mol) |
|---|---|
| CP(C)CC=O.O=CO | 48 ± 3 |
| CP(C)CC(O)OC=O | 104 ± 3 |
| CP(C)C(C=O)C(O)O | 110 ± 3 |
| CP(C)C(CO)OC=O | 185 ± 3 |


Reactions of CNSCOC.N/C=C(/O)PCl

| product | barrier (kJ/mol) |
|---|---|
| COCSN(C)[C@@H](N)[C@@H](O)PCl | 200 ± 4 |
| COCSN(C)C(O)(CN)PCl | 214 ± 4 |


Reactions of CON1C2=CCC2C1(C)C

| product | barrier (kJ/mol) |
|---|---|
| CON=C=CCC=C(C)C | 130 ± 9 |
| C=CC1=CC(C)(C)N1OC | 137 ± 3 |


Reactions of O/C=C/S.P

| product | barrier (kJ/mol) |
|---|---|
| OC(P)CS | 187 ± 1 |
| PO/C=C/S.[H][H] | 297 ± 1 |


Reactions of BN=C(Cl)CC.S=C1N=C(Br)[C]N1

| product | barrier (kJ/mol) |
|---|---|
| CC/C(Cl)=N/BC1NC(=S)N=C1Br | 21 ± 4 |